Computed reactions and their energies (gas phase, electronic energies; reactants and products apart; closed-shell steps only; machine-learned potential)

C#[N+][O-].CN(C)CS
  CN(C)CS/C=N\O   ΔE = -1.43 ± 0.02 eV
  C#N.C[N+](C)([O-])CS   ΔE = -0.24 ± 0.02 eV
  CN(C)C(S)/C=N\O   ΔE = -1.37 ± 0.02 eV
  C#N.CN(C)C[SH]=O   ΔE = -1.08 ± 0.02 eV

C#[N+][O-].NCS
  NCS/C=N\O   ΔE = -1.37 ± 0.02 eV
  O/N=C\NCS   ΔE = -1.46 ± 0.02 eV
  C#N.NC[SH]=O   ΔE = -1.23 ± 0.02 eV
  C#N.NC(O)S   ΔE = -2.31 ± 0.02 eV

C#[N+][O-].OCCS
  OCCS/C=N\O   ΔE = -1.39 ± 0.02 eV
  O/N=C\OCCS   ΔE = -1.13 ± 0.02 eV
  C#N.O=[SH]CCO   ΔE = -1.20 ± 0.02 eV
  O/N=C\C(O)CS   ΔE = -1.53 ± 0.02 eV

C#[N+][O-].FC(F)(F)c1ccc(CS)cc1
  FC(F)(F)C1=CC=C(CS)[C@H]2C=NO[C@@H]12   ΔE = -0.52 ± 0.05 eV
  FC(F)(F)C1=C[C@H]2ON=C[C@@]2(CS)C=C1   ΔE = -0.51 ± 0.05 eV

C#[N+][O-].SCC1CCC1
  SCC1C=NOCCC1   ΔE = -1.81 ± 0.03 eV
  [C-]#[N+]OCCCCCS   ΔE = -0.30 ± 0.03 eV

C#[N+][O-].CC(C)(C)CS
  CC(C)(C)CS/C=N\O   ΔE = -1.35 ± 0.03 eV
  C#N.CC(C)(C)C[SH]=O   ΔE = -1.16 ± 0.03 eV